Isomers by computed energy, kcal/mol (gas phase, no zero-point energy; best shapes found; from a machine-learned potential, ±0.6 kcal/mol)

CCC1=C(Br)C=CC1 < C=CC(=C)C1(Br)CC1 < CC[C@]12C[C@H]1C=C2Br < C=C(CC)C1(Br)C=C1
0.0, 27.9, 44.7, 50.7